[1,5] shift of a group: 12 computed examples (gas phase, electronic energies; closed-shell steps only; machine-learned potential)

barrier, reaction energy in kJ/mol
CC1=C(Br)C=CC1C → CC1(C)C=CC=C1Br: 191 ± 2, 6 ± 2
C=C/C(=N\C(C)=O)NCO → CC/C=C(/N=C=O)NCO: 383 ± 3, 12 ± 3
Nc1ccc(C(Br)CBr)cc1 → NC1(Br)C=CC(=CCBr)C=C1: 169 ± 3, 111 ± 3
FC(F)(F)CC(Br)c1ccco1 → FC(F)(F)C/C=C1/C=CC(Br)O1: 196 ± 4, 36 ± 4
ClCC(Br)c1ccco1 → ClC/C=C1\C=CC(Br)O1: 186 ± 3, 50 ± 3
CC#C/C(C)=C(\CC)CF → C=C(CF)C(C)=C=C(C)C: 340 ± 3, -7 ± 3
C=C1C=C(CF)B(CO)O1 → C=C1C=C(CF)OB1CO: 382 ± 3, 24 ± 3
CNCC#CN1CC1 → C[NH+]1CC#C[N-]CC1: 268 ± 9, 101 ± 2
O=C(F)C#COCO → O=C=C=C(F)OCO: 180 ± 2, -20 ± 2
CC1=C(Br)C=CC1C → CC1=CC(C)C=C1Br: 195 ± 2, 1 ± 2
N#CC#C/N=C\SC=N → N#CC(=C=NC=S)C=N: 176 ± 3, -29 ± 3
C=C(NC)/C(C)=C1/CCN1S → CN/C(CS)=C(\C)C1=NCC1: 207 ± 9, -60 ± 3